Computed reactant, transition state and product (gas phase, electronic energies; machine-learned potential, ±0.7 kcal/mol)

CC[C@@]1(N)NC=C[C@@]1(C)Cl → CCC1=NC=CC1(C)Cl.N (loss of ammonia)

23
reactant, positions in Å
C -2.657 0.697 -0.045
C -1.559 -0.324 -0.311
C -0.179 0.151 0.120
N 0.101 1.435 -0.522
N -0.092 0.363 1.569
C 1.239 0.150 1.926
C 1.920 -0.543 1.004
C 0.991 -0.873 -0.119
C 1.592 -0.850 -1.510
Cl 0.408 -2.593 0.145
H -2.487 1.624 -0.586
H -2.718 0.932 1.018
H -3.622 0.292 -0.345
H -1.523 -0.569 -1.376
H -1.777 -1.247 0.218
H 1.048 1.724 -0.309
H 0.028 1.356 -1.528
H -0.484 1.248 1.857
H 1.592 0.489 2.888
H 2.923 -0.924 1.091
H 2.071 0.107 -1.703
H 2.343 -1.632 -1.591
H 0.831 -1.031 -2.269

23
transition state, 48 kcal/mol above the reactant
C -2.653 0.602 -0.060
C -1.543 -0.407 -0.333
C -0.189 0.024 0.191
N 0.120 1.444 -0.315
N -0.172 0.400 1.612
C 1.109 0.103 1.998
C 1.884 -0.555 1.092
C 1.035 -0.896 -0.072
C 1.660 -0.803 -1.452
Cl 0.464 -2.655 0.067
H -2.536 1.531 -0.621
H -2.685 0.846 0.999
H -3.614 0.182 -0.350
H -1.467 -0.626 -1.402
H -1.780 -1.343 0.165
H 1.103 1.571 -0.519
H -0.460 1.800 -1.064
H -0.103 1.647 0.848
H 1.437 0.422 2.978
H 2.879 -0.939 1.243
H 2.083 0.186 -1.631
H 2.476 -1.520 -1.523
H 0.937 -1.032 -2.233

23
product, 6 kcal/mol relative to the reactant
C -2.743 0.390 0.359
C -1.663 -0.487 -0.250
C -0.367 -0.424 0.478
N 0.812 2.339 -1.034
N -0.094 0.422 1.407
C 1.258 0.168 1.807
C 1.826 -0.830 1.124
C 0.813 -1.324 0.138
C 1.239 -1.223 -1.316
Cl 0.369 -3.032 0.516
H -2.440 1.435 0.366
H -2.937 0.101 1.390
H -3.668 0.301 -0.207
H -1.472 -0.194 -1.288
H -1.980 -1.532 -0.287
H 1.743 2.471 -0.659
H 0.568 3.199 -1.505
H 0.198 2.249 -0.233
H 1.685 0.771 2.592
H 2.819 -1.234 1.228
H 1.422 -0.175 -1.558
H 2.143 -1.805 -1.480
H 0.454 -1.605 -1.965

Bond lengths, start to saddle to product (Å; atoms in order): C3–N4 1.46, 1.54, 3.36; N5–H18 1.01, 1.46, 2.47; N4–H18 2.46, 1.20, 1.01